Computed activation energies (electronic energies, gas phase; relative to separate molecules; closed-shell steps only; ±0.04 eV)

Start: CC1(C#N)CC1.CCC(N)(F)P1OS1
  CCC(F)(NC(=N)C1(C)CC1)P1OS1   activation energy 2.56 eV